Computed reactions, easiest found (gas phase, electronic energies; closed-shell steps only)

{"reactant": "CCC1([SiH3])CC1(C)C", "reactions_kcal_mol": [{"product": "CC/C([SiH3])=C/C(C)C", "reaction_energy": -6.2, "barrier": 66.3, "error": 0.6}, {"product": "CCC(=[SiH2])C(C)(C)C", "reaction_energy": 14.7, "barrier": 79.3, "error": 2.1}, {"product": "CC(C)(C)C1([SiH3])CC1", "reaction_energy": 0.6, "barrier": 82.0, "error": 2.1}]}